Calculated reactions, lowest barriers found (gas phase, no zero-point energy; reactants and products apart; from a machine-learned potential)

O=C=C(O)N=O.OC(Br)=C=S
  O=C(Br)C(=S)C(=O)/C(O)=[NH+]/[O-]   barrier -0.15 ± 0.03 eV; ΔE -2.72 ± 0.03 eV
  O=C1S/C(=C(/O)Br)[N+]([O-])=C1O   barrier -0.14 ± 0.03 eV; ΔE -3.59 ± 0.03 eV

C=NC(C)(CC)C(C)=O
  C=C1OCNC1(C)CC   barrier 2.16 ± 0.03 eV; ΔE 0.02 ± 0.03 eV
  CCC1=NCOC1(C)C   barrier 2.50 ± 0.03 eV; ΔE -0.40 ± 0.03 eV
  C=C.C=N/C(C)=C(/C)O   barrier 2.65 ± 0.03 eV; ΔE 1.20 ± 0.03 eV
  C/N=C(\C)C(C)=O.C=C   barrier 2.66 ± 0.03 eV; ΔE 0.93 ± 0.03 eV
  C/C=C(\C)C(C)=O.C=N   barrier 2.85 ± 0.03 eV; ΔE 0.73 ± 0.03 eV
  C=C=O.CC/C(C)=N\C   barrier 2.95 ± 0.03 eV; ΔE 1.06 ± 0.03 eV

C/C(O)=N\C#N.C=C(N)C(=O)O
  C=C(N)C(O)(O)O/C(C)=N/C#N   barrier 1.38 ± 0.04 eV; ΔE 0.28 ± 0.04 eV
  C/C(O)=N\C(=N)CC(=N)C(=O)O   barrier 1.70 ± 0.04 eV; ΔE -0.54 ± 0.04 eV
  C[C@@]1(O)N=C=NC[C@@]1(N)C(=O)O   barrier 1.76 ± 0.04 eV; ΔE 0.93 ± 0.04 eV

C=CC(=C)C(C)(C)CNC
  C=C1C(C)N(C)CC1(C)C   barrier 2.28 ± 0.03 eV; ΔE -0.76 ± 0.03 eV
  CNCC(C)(C)[C@]12C[C@H]1C2   barrier 2.94 ± 0.03 eV; ΔE 1.02 ± 0.03 eV

N[SiH](N)[SiH](CS)NO
  N[SiH](N)N[SiH](O)CS   barrier 1.55 ± 0.02 eV; ΔE -4.82 ± 0.02 eV
  N[SiH](N)[Si](N)(O)CS   barrier 1.78 ± 0.03 eV; ΔE -3.67 ± 0.02 eV
  N[SiH](N)[SiH](O)NCS   barrier 2.08 ± 0.09 eV; ΔE -2.90 ± 0.02 eV
  NO[SiH](CS)[SiH](N)N   barrier 2.16 ± 0.02 eV; ΔE -0.53 ± 0.02 eV

FC#CC1NS1.OC1=CCSC1
  O[C@@H]1CSC[C@H]1C(F)=C=C1NS1   barrier 0.97 ± 0.04 eV; ΔE -1.43 ± 0.04 eV
  O[C@@]12CSC[C@@H]1SNC=C=C2F   barrier 1.17 ± 0.04 eV; ΔE -2.26 ± 0.04 eV
  OC1(C(F)=C=C2NS2)CCSC1   barrier 1.28 ± 0.04 eV; ΔE -1.42 ± 0.04 eV
  OC1=CSC[C@@H]1/C(=C/F)[C@H]1NS1   barrier 1.39 ± 0.04 eV; ΔE -2.48 ± 0.04 eV

C#CC[C@@H](OC)[C@@H](O)Br
  Br.C#CCC(C=O)OC   barrier 1.51 ± 0.03 eV; ΔE 0.66 ± 0.03 eV
  Br.C#CC/C(=C\O)OC   barrier 2.03 ± 0.03 eV; ΔE 0.92 ± 0.03 eV
  C=C1C[C@@H](OC)[C@H](Br)O1   barrier 2.68 ± 0.03 eV; ΔE -1.14 ± 0.03 eV

CCCC(C)(N)C(O)=S
  CCCC(C)(N)C(=O)S   barrier 1.36 ± 0.03 eV; ΔE -0.04 ± 0.03 eV
  CCC[C@@]1(C)N[C@]1(O)S   barrier 2.48 ± 0.03 eV; ΔE 1.13 ± 0.03 eV
  C=C(CCC)C(O)=S.N   barrier 3.07 ± 0.03 eV; ΔE 0.70 ± 0.03 eV
  CCCC(C)N.O=C=S   barrier 3.34 ± 0.03 eV; ΔE -0.24 ± 0.03 eV
  CC1(N)CCCC1=S.O   barrier 3.59 ± 0.03 eV; ΔE 0.39 ± 0.03 eV